Calculated reactions, lowest barriers found (gas phase, no zero-point energy; products apart; ±0.5 kcal/mol)

Reactions of CN=C=C=CC=N

| product | barrier (kcal/mol) | reaction energy (kcal/mol) |
|---|---|---|
| C#C/C=N/C.C#N | 41.3 | 6.4 |
| C=[N+]=C=C/C=C\[NH-] | 57.1 | 6.2 |
| C=NC#CCC=N | 76.8 | -0.7 |
| C#N.C=C=C=NC | 102.2 | 12.7 |